Loss of ethane: 10 computed examples (gas phase, electronic energies; products apart; closed-shell steps only; machine-learned potential)

(barrier, reaction energy; kJ/mol)
C=C(CC)NN(C)C → C=C=NN(C)C.CC: 461 ± 2, 114 ± 2
CCC(C)(CCNO)NC → C=C(CCNO)NC.CC: 418 ± 9, 64 ± 3
C=C(Cl)C(O)(CC)C(=C)C=O → C=C(Cl)C(=O)C(=C)C=O.CC: 389 ± 3, 67 ± 3
CCC(C)(CCNO)NC → C/N=C(\C)CCNO.CC: 419 ± 3, 56 ± 3
CC[C@@]1(S)C[C@H]1Br → CC.S=C1CC1Br: 370 ± 2, 142 ± 2
CCPC(C)=C=N → CC.CC(=P)C#N: 274 ± 2, 4 ± 2
CCOCC(C)OC → CC.COC(C)C=O: 375 ± 2, 19 ± 1
C=NOC(S)(CC)C(N)=O → C=NOC(=S)C(N)=O.CC: 343 ± 3, 69 ± 3
C=CSC(N)(S)CC → C=CSC(N)=S.CC: 321 ± 2, 10 ± 2
CCC(N)(P)CB(C)C → CB(C)CC(=N)P.CC: 420 ± 3, 55 ± 3